Calculated reaction path (gas phase, electronic energies; machine-learned potential, ±0.6 kcal/mol)

C#[N+]C(C)(C)C → CC=[N+]=C(C)C ([1,3] shift of a group)

Start (Å)
C -1.1 1.6 1.5
N -0.6 0.9 0.8
H -1.6 2.3 2.2
C -1.0 -0.6 -1.0
C 0.1 -0.1 -0.1
C 1.2 0.7 -0.7
C 0.6 -1.2 0.8
H -1.4 0.3 -1.6
H -0.5 -1.3 -1.7
H -1.8 -1.1 -0.5
H 1.9 1.0 -0.0
H 1.7 -0.0 -1.4
H 0.8 1.5 -1.3
H 1.1 -1.9 0.2
H 1.3 -0.8 1.6
H -0.2 -1.7 1.4

Saddle point (Å), 80.1 kcal/mol above the start
C -0.3 1.9 1.0
N -0.6 0.7 0.8
H -0.6 2.8 1.5
C -1.2 -0.8 -1.0
C -0.3 -0.4 0.2
C 1.4 1.2 -0.7
C 0.4 -1.5 0.9
H -1.6 0.1 -1.5
H -0.7 -1.4 -1.7
H -2.1 -1.4 -0.6
H 1.6 0.9 0.3
H 2.2 1.3 -1.4
H 0.4 1.4 -1.1
H 1.0 -2.1 0.3
H 1.1 -1.0 1.7
H -0.3 -2.1 1.5

Product (Å), -13.3 kcal/mol from the start
C 0.4 1.6 0.3
N -0.1 0.4 0.2
H -0.1 2.3 0.9
C -1.6 -1.1 -0.8
C -0.5 -0.7 0.2
C 1.5 2.0 -0.6
C 0.0 -1.8 1.1
H -1.9 -0.3 -1.4
H -1.2 -1.9 -1.4
H -2.4 -1.5 -0.2
H 2.4 1.5 -0.3
H 1.8 3.1 -0.4
H 1.3 1.9 -1.6
H 0.4 -2.6 0.5
H 0.8 -1.4 1.8
H -0.8 -2.2 1.7

Bond lengths, start to saddle to product (Å; atoms in order): C5–C6 1.52, 2.51, 3.54; C1–C6 3.38, 2.48, 1.49


CNC(C)C#CC(=O)C(C)C → C#CC(=O)C(C)C.C/C=N/C

Start (Å)
C -0.3 3.7 0.0
N 1.0 3.2 -0.3
C 1.3 2.0 0.5
C 2.7 1.5 0.2
C 0.3 0.9 0.4
C -0.5 0.0 0.1
C -1.5 -1.0 -0.1
O -2.6 -0.8 -0.5
C -1.0 -2.4 0.2
C -2.1 -3.4 0.1
C 0.2 -2.8 -0.7
H -0.4 4.1 1.0
H -1.2 3.0 -0.1
H -0.5 4.6 -0.6
H 1.0 2.9 -1.3
H 1.2 2.3 1.6
H 3.0 0.7 0.8
H 2.8 1.2 -0.8
H 3.4 2.3 0.4
H -0.6 -2.4 1.2
H -3.0 -3.2 0.8
H -2.5 -3.5 -0.9
H -1.8 -4.4 0.4
H 1.0 -2.1 -0.6
H 0.5 -3.8 -0.5
H -0.2 -2.8 -1.8

Saddle point (Å), 63.0 kcal/mol above the start
C -0.5 3.6 0.4
N 0.8 3.1 0.1
C 1.8 2.9 1.0
C 3.0 2.2 0.7
C 0.5 0.4 0.5
C -0.5 -0.3 0.0
C -1.5 -1.2 -0.4
O -2.5 -0.9 -1.0
C -1.1 -2.7 -0.2
C -2.3 -3.6 -0.4
C 0.0 -3.0 -1.2
H -0.5 4.0 1.4
H -1.2 2.7 0.4
H -0.8 4.3 -0.3
H 0.9 2.6 -0.7
H 1.6 3.3 2.0
H 3.0 1.3 1.2
H 3.1 2.0 -0.4
H 3.9 2.8 1.0
H -0.7 -2.7 0.8
H -3.1 -3.3 0.3
H -2.7 -3.5 -1.4
H -2.0 -4.6 -0.2
H 0.9 -2.4 -1.0
H 0.4 -4.0 -1.0
H -0.3 -3.0 -2.2

Product (Å), 15.4 kcal/mol from the start
C 0.0 3.5 1.7
N 1.3 2.8 1.4
C 2.2 3.0 2.2
C 3.6 2.3 2.0
C -0.1 0.6 -0.4
C -0.9 -0.2 -0.9
C -1.9 -1.2 -1.4
O -2.9 -0.8 -1.9
C -1.5 -2.6 -1.2
C -2.7 -3.5 -1.6
C -0.3 -2.9 -2.1
H 0.0 4.0 2.6
H -0.8 2.7 1.7
H -0.2 4.2 0.9
H 0.6 1.3 -0.0
H 2.1 3.6 3.1
H 3.8 1.7 2.9
H 3.6 1.7 1.1
H 4.3 3.1 1.9
H -1.2 -2.8 -0.2
H -3.5 -3.3 -0.9
H -3.0 -3.4 -2.6
H -2.4 -4.6 -1.4
H 0.5 -2.3 -1.9
H 0.0 -4.0 -2.0
H -0.6 -2.8 -3.2

Changing bonds at start, saddle and product (Å; atoms numbered as listed): N2–H15 1.01, 1.02, 2.20; C3–C5 1.48, 2.87, 4.27; C5–H15 2.67, 2.61, 1.07